Calculated reaction energies (electronic energies, gas phase; reactants and products apart; closed-shell steps only; ±0.5 kcal/mol)

reaction, reaction energy (kcal/mol)
N#CCCC(=O)c1ccc(N)cc1 >> N#CCCC(=O)C1=CCC(=N)C=C1  29
CC/C=C/CCCO >> CCCC1CCCO1  -10
CC/C=C/CCCO >> CCC1CCCCO1  -15
CC/C=C/CCCO >> C=O.CC/C=C/CC  19
CC1(C)CCCCC1=O >> C=CCCC(O)=C(C)C  33
CC1(C)CCCCC1=O >> C=CCC(C)(C)C(=C)O  32
CC1(C)CCCCC1=O >> C=CCCC(C)(C)C=O  27
CC1(C)CCCCC1=O >> CC(C)=CCCCC=O  24
CC1(C)CCCCC1=O >> CC1(C)CCCC1.[C-]#[O+]  11
CC=O.CP(C)C >> CC(O)CP(C)C  -14
CC=O.CP(C)C >> CC(C)=O.CPC  -1
CC=O.CP(C)C >> CC(C)OP(C)C  -23
CC=O.CP(C)C >> C.CP(C)CC=O  -2
CC(=O)[SiH3].P >> CC(O)([SiH3])P  -14
CC(=O)[SiH3].P >> CC([SiH3])OP  -19
CC(=O)[SiH3].P >> C.O=C([SiH3])P  -1
CC=O.c1ccncc1 >> C[C@H]1O[C@H]2C=C[C@@H]1C=N2  15
CC=O.c1ccncc1 >> C[C@H]1O[C@H]2C=C[C@@H]1N=C2  17
CC=O.c1ccncc1 >> C[C@H]1O[C@@H]2C=C[C@H]1N=C2  17
CC=O.c1ccncc1 >> CC1OC2C=CN1C=C2  32
CC=O.c1ccncc1 >> CC(=O)C1C=CCC=N1  4
CC=O.c1ccncc1 >> C=COC1C=CN=CC1  27
CC=O.c1ccncc1 >> C=COC1C=CC=NC1  28
CC=O.c1ccncc1 >> C=COC1CC=CC=N1  24
CC=O.c1ccncc1 >> CC(=O)C1C=CNC=C1  1
CC=O.c1ccncc1 >> O=CCC1C=CCC=N1  11
CC=O.c1ccncc1 >> O=CCC1C=CCN=C1  11